Calculated reaction path (gas phase, no zero-point energy; machine-learned potential, ±3 kJ/mol)

CO[BH-](SC1=[NH+]C(C)C1)C(=O)F → CC1CC(=S)N1.COBF.[C-]#[O+]

Reactant (Å):
C -1.09 -1.81 -1.44
O -0.26 -0.71 -1.79
B -0.87 0.56 -1.99
C -2.21 0.60 -2.88
O -2.64 -0.20 -3.64
F -2.90 1.79 -2.74
H -1.64 -1.61 -0.52
H -1.79 -2.03 -2.24
H -0.44 -2.68 -1.29
H -0.08 1.39 -2.34
C 1.98 -0.70 2.42
C 1.66 0.55 1.64
C 0.40 1.36 2.06
C -0.13 1.00 0.69
S -1.51 1.34 -0.16
N 0.95 0.32 0.37
H 2.73 -1.30 1.90
H 2.37 -0.44 3.40
H 1.09 -1.31 2.55
H 2.54 1.17 1.49
H 0.54 2.42 2.23
H -0.16 0.91 2.88
H 1.08 -0.23 -0.48

Transition state (Å), 98 kJ/mol above it:
C -1.05 -1.91 -1.91
O -0.25 -0.73 -1.81
B -0.45 0.32 -2.63
C -1.24 0.18 -3.99
O -1.61 0.02 -5.07
F -2.25 0.74 -2.86
H -1.98 -1.76 -1.37
H -1.27 -2.15 -2.95
H -0.49 -2.73 -1.47
H 0.14 1.33 -2.46
C 1.78 -0.54 2.78
C 1.39 0.65 1.94
C 0.28 1.57 2.51
C -0.55 1.15 1.30
S -2.03 1.49 0.72
N 0.45 0.36 0.85
H 2.38 -1.24 2.21
H 2.36 -0.22 3.64
H 0.88 -1.06 3.13
H 2.27 1.19 1.59
H 0.51 2.64 2.53
H -0.14 1.26 3.46
H 0.49 -0.17 -0.01

Product (Å), at -98 kJ/mol:
C -1.52 -1.63 -1.50
O -0.60 -0.55 -1.64
B -1.06 0.64 -2.07
C -1.02 -0.36 -5.30
O -1.36 -0.27 -6.38
F -2.30 0.75 -2.53
H -2.30 -1.36 -0.78
H -1.98 -1.87 -2.46
H -0.97 -2.49 -1.14
H -0.31 1.56 -2.13
C 2.06 -0.65 2.64
C 1.61 0.57 1.88
C 0.51 1.46 2.54
C -0.35 1.09 1.34
S -1.86 1.48 0.82
N 0.62 0.32 0.82
H 2.63 -1.32 2.00
H 2.69 -0.36 3.48
H 1.19 -1.20 3.02
H 2.46 1.14 1.50
H 0.74 2.52 2.61
H 0.14 1.08 3.48
H 0.62 -0.18 -0.06

Bond lengths, start to saddle to product (Å; atoms in order): B3–C4 1.61, 1.57, 3.39; B3–S15 2.09, 3.88, 3.11; C4–F6 1.38, 1.62, 3.25; B3–F6 2.49, 1.86, 1.33


CC(=O)CC(C)(N)Br → CC(=N)CC(C)(O)Br

Reactant (Å):
C -2.02 -0.52 -1.70
C -1.51 -0.36 -0.30
O -1.99 -0.96 0.64
C -0.36 0.61 -0.10
C 0.82 0.02 0.66
C 2.03 0.92 0.67
N 0.46 -0.39 1.95
Br 1.40 -1.60 -0.53
H -2.30 0.45 -2.11
H -1.22 -0.92 -2.31
H -2.87 -1.19 -1.71
H -0.73 1.45 0.49
H -0.01 0.98 -1.06
H 2.85 0.44 1.19
H 1.76 1.84 1.19
H 2.34 1.16 -0.34
H 1.21 -0.85 2.45
H -0.40 -0.92 1.97

Transition state (Å), 69 kJ/mol above it:
C -1.94 -0.51 -1.65
C -1.13 -0.52 -0.39
O -1.61 -1.10 0.63
C -0.24 0.69 -0.13
C 0.74 0.38 0.96
C 2.13 0.88 0.88
N 0.28 -0.34 1.92
Br 0.74 -1.85 -1.19
H -2.78 0.17 -1.49
H -1.35 -0.19 -2.50
H -2.33 -1.51 -1.83
H -0.90 1.50 0.22
H 0.27 1.01 -1.03
H 2.70 0.63 1.76
H 2.12 1.96 0.74
H 2.58 0.43 -0.00
H 0.93 -0.65 2.63
H -0.74 -0.83 1.56

Product (Å), at 21 kJ/mol:
C -1.88 -0.48 -1.66
C -0.96 -0.67 -0.48
O -1.65 -1.23 0.55
C -0.22 0.61 -0.09
C 0.76 0.39 1.04
C 2.15 0.93 0.85
N 0.35 -0.24 2.07
Br 0.50 -1.95 -1.12
H -2.65 0.25 -1.38
H -1.34 -0.12 -2.53
H -2.36 -1.42 -1.90
H -0.97 1.33 0.23
H 0.29 1.01 -0.97
H 2.78 0.71 1.71
H 2.11 2.01 0.69
H 2.58 0.48 -0.04
H 1.08 -0.36 2.76
H -1.11 -1.10 1.36

Bond lengths, start to saddle to product (Å; atoms in order): C5–Br8 2.09, 3.09, 3.20; N7–H18 1.01, 1.19, 1.84; C2–Br8 3.18, 2.43, 2.05; O3–H18 2.07, 1.30, 0.98